Calculated reactions, lowest barriers found (gas phase, electronic energies; reactants and products apart; machine-learned potential)

Br.C=C[SiH3]

| product | barrier (kcal/mol) | reaction energy (kcal/mol) |
|---|---|---|
| C=C[SiH2]Br.[H][H] | 30.9 ± 0.3 | -19.5 ± 0.3 |
| C=C.[SiH3]Br | 31.1 ± 0.3 | -22.0 ± 0.3 |
| CC([SiH3])Br | 33.5 ± 0.3 | -21.5 ± 0.3 |
| [SiH3]CCBr | 35.0 ± 0.3 | -21.6 ± 0.3 |


C=Cc1ccco1.Cl

| product | barrier (kcal/mol) | reaction energy (kcal/mol) |
|---|---|---|
| C=CC1(Cl)C=CCO1 | 27.6 ± 0.6 | 4.0 ± 0.6 |
| C/C=C1/C=CC(Cl)O1 | 29.8 ± 0.6 | -5.5 ± 0.6 |
| C=CC1(Cl)CC=CO1 | 34.4 ± 0.6 | 2.8 ± 0.6 |
| C=C[C@@H]1C=C[C@@H](Cl)O1 | 34.9 ± 0.6 | 4.1 ± 0.6 |
| C=CC1=CCC(Cl)O1 | 36.8 ± 0.6 | -2.8 ± 0.6 |
| ClC/C=C1/CC=CO1 | 41.2 ± 0.6 | 0.8 ± 0.6 |
| ClCCc1ccco1 | 45.0 ± 0.6 | -15.8 ± 0.6 |